Calculated relative energies of isomers, kJ/mol (electronic energies, gas phase; best shapes found; ±2 kJ/mol)

isomer,energy
C=C1C=C(Cl)C1=S,0
C=C=CC(Cl)=C=S,67
ClC1=C2SCC2=C1,294

isomer,energy
O[C@@H]1C[C@H](F)OBN1,0
O=CCC(O)NBF,21
BNC(O)CC(=O)F,145